Computed reactions, easiest found (gas phase, no zero-point energy; products apart, ions in contact; machine-learned potential)

reactant: NOC1=NCNCO1
product: C=N.C=NC(=O)ON
barrier: 29.8 ± 0.6 kcal/mol
reaction energy: +22.9 ± 0.6 kcal/mol

reactant: NOC1=NCNCO1
product: C=NCNC(=O)ON
barrier: 45.8 ± 0.6 kcal/mol
reaction energy: -6.8 ± 0.6 kcal/mol

reactant: NOC1=NCNCO1
product: C1NCOC2(N1)NO2
barrier: 50.9 ± 0.6 kcal/mol
reaction energy: +15.7 ± 0.6 kcal/mol

reactant: NOC1=NCNCO1
product: OCNC/N=C1\NO1
barrier: 73.1 ± 0.6 kcal/mol
reaction energy: +34.5 ± 0.6 kcal/mol

reactant: NOC1=NCNCO1
product: N=O.[C]1NCNCO1
barrier: 81.8 ± 0.6 kcal/mol
reaction energy: +67.5 ± 2.1 kcal/mol

reactant: CC/C(S)=N/N(S)Br
product: Br.CCC(=S)/N=N/S
barrier: 6.8 ± 0.7 kcal/mol
reaction energy: -3.5 ± 0.6 kcal/mol

reactant: CC/C(S)=N/N(S)Br
product: CC/C(S)=N/N=[SH]/Br
barrier: 14.2 ± 2.1 kcal/mol
reaction energy: -7.7 ± 0.6 kcal/mol

reactant: CC/C(S)=N/N(S)Br
product: Br.CCC(=S)NN=S
barrier: 27.4 ± 0.6 kcal/mol
reaction energy: -13.2 ± 0.7 kcal/mol

reactant: CC/C(S)=N/N(S)Br
product: CC/C(S)=[NH+]/N=S.[Br-]
barrier: 29.8 ± 0.6 kcal/mol
reaction energy: +11.8 ± 2.1 kcal/mol

reactant: CC[C@@H](F)O[C@@H](O)NC
product: CCC(O)F.CNC=O
barrier: 29.0 ± 0.6 kcal/mol
reaction energy: -2.2 ± 0.6 kcal/mol

reactant: CC[C@@H](F)O[C@@H](O)NC
product: CCC(F)OC=O.CN
barrier: 40.2 ± 0.6 kcal/mol
reaction energy: +5.6 ± 0.6 kcal/mol

reactant: CC[C@@H](F)O[C@@H](O)NC
product: CCC(F)O/C=N/C.O
barrier: 61.6 ± 0.7 kcal/mol
reaction energy: +10.3 ± 0.6 kcal/mol

reactant: CC[C@@H](F)O[C@@H](O)NC
product: CCC(F)OC.N=CO
barrier: 99.2 ± 0.6 kcal/mol
reaction energy: +13.3 ± 0.6 kcal/mol

reactant: C[C@@H]1CN2N[C@H]1C(O)=C2Br
product: C=CC.Oc1c[nH]nc1Br
barrier: 28.8 ± 0.7 kcal/mol
reaction energy: -8.2 ± 0.7 kcal/mol

reactant: C[C@@H]1CN2N[C@H]1C(O)=C2Br
product: CC1C=NN(/C(Br)=C/O)C1
barrier: 63.4 ± 0.7 kcal/mol
reaction energy: -7.8 ± 0.7 kcal/mol

reactant: C[C@@H]1CN2N[C@H]1C(O)=C2Br
product: C[C@@H]1CN2[C@@H](Br)[C@@]3(O)[C@@H]1N23
barrier: 71.2 ± 0.7 kcal/mol
reaction energy: +10.9 ± 0.7 kcal/mol

reactant: C[C@@H]1CN2N[C@H]1C(O)=C2Br
product: CC1CNN(C(Br)=C=O)C1
barrier: 84.2 ± 0.7 kcal/mol
reaction energy: +10.1 ± 0.7 kcal/mol